Calculated reaction path (gas phase, no zero-point energy; ±3 kJ/mol)

C#CC(Br)C1=C(C)CN1 → C#CC(Br)C(=N)C(=C)C (ring opening)

17
reactant, positions in Å
C -2.03 -0.41 2.33
C -1.46 -0.89 1.38
C -0.80 -1.49 0.24
Br 0.24 -3.07 0.84
C 0.11 -0.58 -0.50
C 0.54 0.69 -0.42
C 0.29 1.90 0.40
C 1.36 0.45 -1.67
N 0.74 -0.92 -1.74
H -2.53 0.01 3.16
H -1.53 -1.93 -0.44
H -0.42 1.69 1.19
H -0.10 2.71 -0.21
H 1.22 2.25 0.86
H 1.11 1.06 -2.54
H 2.44 0.42 -1.53
H 1.41 -1.67 -1.66

17
transition state, 134 kJ/mol above the reactant
C -1.67 -0.35 2.47
C -1.19 -0.87 1.50
C -0.64 -1.52 0.33
Br 0.68 -2.88 0.90
C 0.03 -0.60 -0.64
C 0.50 0.69 -0.52
C 0.05 1.89 0.25
C 1.47 0.68 -1.56
N 0.38 -1.01 -1.89
H -2.08 0.12 3.33
H -1.40 -2.12 -0.16
H -0.96 1.77 0.62
H 0.09 2.76 -0.41
H 0.70 2.10 1.10
H 1.62 1.54 -2.22
H 2.31 -0.00 -1.51
H 0.69 -1.99 -1.90

17
product, -65 kJ/mol relative to the reactant
C 0.09 -0.68 3.03
C 0.08 -1.08 1.89
C 0.02 -1.57 0.53
Br 1.75 -2.35 -0.00
C -0.45 -0.56 -0.51
C 0.22 0.75 -0.67
C -0.40 1.68 -1.67
C 1.30 1.09 0.04
N -1.45 -0.82 -1.26
H 0.10 -0.33 4.03
H -0.65 -2.43 0.49
H -0.39 1.24 -2.67
H 0.14 2.62 -1.69
H -1.45 1.87 -1.43
H 1.76 2.06 -0.11
H 1.77 0.44 0.75
H -1.83 -1.74 -1.07

Changing bonds at start, saddle and product (Å; atoms numbered as listed): C8-N9 1.51, 2.04, 3.59